Loss of ethylene: 10 computed examples (gas phase, electronic energies; closed-shell steps only)

(barrier; kcal/mol)
C/C=C(\S)C(=O)C(=S)SCC>>C/C=C(\S)C(=O)C(=S)S.C=C  49.3 ± 0.8
C=CC(CC)(SC)SC>>C=C.CC=C(SC)SC  57.6 ± 0.6
C=CC(N)(/C=C(/C)N)C(=N)[SiH3]>>C=C.CC(=N)/C=C(\N)C(=N)[SiH3]  59.6 ± 2.1
CCC1(N)C=C(O)OC(C)=N1>>C=C.CC1=NC(N)=CC(O)O1  68.8 ± 0.8
CCOPC>>C=C.CPO  69.3 ± 0.3
CCC(C)(/C=N\O)C[SiH3]>>C/C(=C/NO)C[SiH3].C=C  69.4 ± 0.7
CCC(=O)C1=CSC1>>C=C.O=C=C1CSC1  72.4 ± 0.6
CCOC(Cl)OC>>C=C.COC(O)Cl  74.1 ± 0.5
CCN/C(C)=C(\C)OC>>C=C.CO/C(C)=C(\C)N  74.5 ± 0.6
C=CC(=O)CC(=O)F>>C=C.O=C=CC(=O)F  74.8 ± 0.6